Easiest reactions found, calculated (gas phase, electronic energies; reactants and products apart; closed-shell steps only; machine-learned potential)

CO[C@]1(Cl)O[C@H]1C
- COC(=O)C(C)Cl: reaction energy -36.5 ± 0.5 kcal/mol; Ea = 38.2 ± 0.5 kcal/mol
- COC(Cl)C(C)=O: reaction energy -19.8 ± 0.5 kcal/mol; Ea = 54.7 ± 0.5 kcal/mol
- C=CC(O)(Cl)OC: reaction energy -11.3 ± 0.5 kcal/mol; Ea = 55.0 ± 0.5 kcal/mol

CC1=NB(O)NC=C1
- CC1=CC=NB(O)N1: reaction energy 0.4 ± 0.6 kcal/mol; Ea = 79.5 ± 0.6 kcal/mol
- C=C=NB(O)NC=C: reaction energy 39.5 ± 0.6 kcal/mol; Ea = 113.0 ± 0.6 kcal/mol
- C#C/C(C)=N\B(N)O: reaction energy 44.8 ± 0.6 kcal/mol; Ea = 125.7 ± 0.6 kcal/mol
- C.OB1N=C=C=CN1: reaction energy 76.7 ± 0.6 kcal/mol; Ea = 126.8 ± 0.6 kcal/mol  (loss of methane)

C#C[C@H]1C[C@@]1([SiH3])N=C=O
- O=C1C=C=CCC([SiH3])=N1: reaction energy 10.1 ± 0.6 kcal/mol; Ea = 25.7 ± 0.6 kcal/mol  ([3,3] sigmatropic shift)
- C=C=CCC(=[SiH2])N=C=O: reaction energy 9.2 ± 0.6 kcal/mol; Ea = 54.9 ± 0.7 kcal/mol
- C#C/C=C\C([SiH3])=N/C=O: reaction energy 10.9 ± 0.6 kcal/mol; Ea = 58.0 ± 0.7 kcal/mol
- O=C1N=C([SiH3])CC2C=C12: reaction energy 17.6 ± 0.6 kcal/mol; Ea = 59.4 ± 2.1 kcal/mol

C[C@]12NCN[C@H]1N2
- C=C1NCNC1N: reaction energy -13.2 ± 0.5 kcal/mol; Ea = 52.4 ± 0.5 kcal/mol
- CC1=NCNC1N: reaction energy -23.2 ± 0.5 kcal/mol; Ea = 55.7 ± 0.5 kcal/mol
- CC1(N)C=NCN1: reaction energy -20.5 ± 0.5 kcal/mol; Ea = 56.3 ± 0.5 kcal/mol
- CC1=NC1NCN: reaction energy 15.1 ± 0.5 kcal/mol; Ea = 60.1 ± 0.5 kcal/mol
- CC1(NCN)C=N1: reaction energy 19.3 ± 0.5 kcal/mol; Ea = 60.1 ± 0.5 kcal/mol
- C=N[C@]1(C)N[C@@H]1N: reaction energy 5.7 ± 0.5 kcal/mol; Ea = 66.9 ± 0.5 kcal/mol
- C=N[C@H]1N[C@@]1(C)N: reaction energy 4.9 ± 0.5 kcal/mol; Ea = 67.7 ± 0.5 kcal/mol
- CC1=NCNCN1: reaction energy -25.1 ± 0.5 kcal/mol; Ea = 82.3 ± 0.5 kcal/mol

C/C=C(\N)NC.C=C(F)CNN
- C/N=C(\N)[C@H](C)[C@@](C)(F)CNN: reaction energy -36.5 ± 0.8 kcal/mol; Ea = 26.8 ± 0.8 kcal/mol  (addition)
- CC[C@](F)(CNN)[C@@H](C)C(=N)N: reaction energy -40.6 ± 0.8 kcal/mol; Ea = 69.5 ± 2.2 kcal/mol
- C=C(F)CNN[C@H](C)[C@@H](N)NC: reaction energy -10.5 ± 0.8 kcal/mol; Ea = 75.7 ± 0.8 kcal/mol  (addition)

CC1CNB1N.COC1CNC1
- CC(C)CNB(N)OC1CNC1: reaction energy -64.6 ± 0.8 kcal/mol; Ea = 75.8 ± 0.8 kcal/mol